Calculated relative energies of isomers, kcal/mol (gas phase, no zero-point energy; best shapes found; machine-learned potential)

C/C=C(/CC)C(=O)O < CCC1(CC)OC1=O < C=CC(CC)=C(O)O < C=C[C@]1(CC)O[C@H]1O
0.0, 23.3 ± 0.3, 23.5 ± 0.3, 39.6 ± 0.3

Nc1ccnc(CC(=O)O)n1 < N=C1CC=NC(CC(=O)O)=N1 < NC1=NC2=NCC1OC(=O)C2
0.0, 31.9 ± 0.8, 61.6 ± 0.8

C=CCN1CC=NC1 < C=CCN/C=C/N=C < C=CC/N=C/CN=C < C=C/C=N/C1CN1C < C=C/C=N\C1CN1C < C=CC/N=C/[CH-][NH+]=C < C=NC[C@H]1C[C@@H]2CN12
0.0, 9.5 ± 0.6, 11.8 ± 0.6, 18.0 ± 0.6, 22.8 ± 0.6, 27.0 ± 0.6, 28.2 ± 0.6

NCc1ccnc(CCl)n1 < NCC1=N/C(=C\Cl)N=CC1 < C=C1N=CC(Cl)C(CN)=N1 < ClCC1=NC=CC2(CN2)N1 < ClCC1=NCC2NCC2=N1
0.0, 25.8 ± 0.7, 26.6 ± 0.7, 32.8 ± 0.7, 43.6 ± 0.7